Computed reactant, transition state and product (gas phase, no zero-point energy; ±2 kJ/mol)

C=C(C)/N=C/CF → CC1=NC(CF)C1 (ring closure (ring of 4))

15
reactant, positions in Å
C -0.9 1.3 -1.2
C -0.6 0.0 -0.9
C -1.4 -1.2 -1.3
N 0.5 -0.3 -0.1
C 0.7 0.3 1.0
C 1.9 0.1 1.8
F 1.6 0.0 3.1
H -0.3 2.1 -1.0
H -1.8 1.5 -1.9
H -2.3 -0.9 -1.9
H -1.8 -1.7 -0.4
H -0.8 -1.9 -1.9
H -0.0 1.0 1.4
H 2.4 -0.9 1.5
H 2.6 0.9 1.6

15
transition state, 154 kJ/mol above the reactant
C -0.5 1.0 -0.7
C -0.5 -0.4 -0.7
C -1.3 -1.3 -1.7
N 0.3 -0.9 0.2
C 0.4 0.2 1.0
C 1.6 0.6 1.7
F 1.4 1.3 2.9
H 0.4 1.5 -0.8
H -1.4 1.6 -1.0
H -2.2 -0.7 -2.0
H -1.6 -2.2 -1.2
H -0.7 -1.5 -2.5
H -0.5 0.4 1.6
H 2.2 -0.4 2.0
H 2.3 1.1 1.1

15
product, 3 kJ/mol relative to the reactant
C -0.5 1.0 -0.2
C -0.5 -0.5 -0.7
C -1.0 -1.1 -1.9
N -0.1 -1.1 0.4
C 0.0 0.2 1.1
C 1.5 0.4 1.5
F 1.6 1.7 2.1
H 0.3 1.6 -0.7
H -1.4 1.5 -0.1
H -2.0 -0.8 -2.2
H -0.9 -2.2 -1.9
H -0.3 -0.8 -2.7
H -0.6 0.3 2.0
H 1.8 -0.3 2.3
H 2.1 0.4 0.7

Bond lengths, start to saddle to product (Å; atoms in order): C1–C5 2.91, 2.10, 1.55


OC1=NCOOO1 → O=C/N=C(/O)OO

10
reactant, positions in Å
O -1.5 1.8 0.1
C -0.6 0.8 0.2
N -0.5 -0.1 -0.7
C 0.6 -1.0 -0.5
O 1.6 -0.5 0.4
O 0.9 -0.2 1.6
O 0.2 1.0 1.3
H -1.9 1.7 -0.8
H 1.2 -1.1 -1.4
H 0.3 -2.0 -0.1

10
transition state, 147 kJ/mol above the reactant
O -1.4 1.8 0.1
C -0.6 0.8 0.2
N -0.2 0.0 -0.8
C 0.9 -0.9 -0.6
O 2.1 -0.4 -0.3
O -0.1 -0.4 2.0
O -0.1 0.8 1.5
H -1.7 1.9 -0.9
H 0.9 -1.5 -1.5
H 0.6 -1.6 0.2

10
product, -228 kJ/mol relative to the reactant
O -1.4 1.8 0.1
C -0.6 0.7 0.2
N -0.3 0.1 -0.9
C 0.8 -0.8 -1.0
O 1.8 -0.8 -0.2
O 0.1 -0.8 1.7
O -0.4 0.5 1.5
H -1.4 2.0 -0.9
H 0.8 -1.4 -1.9
H 1.0 -0.8 1.3

Bond lengths, start to saddle to product (Å; atoms in order): C4–H10 1.09, 1.10, 2.26; O5–O6 1.42, 3.20, 2.58; O6–H10 2.55, 2.30, 0.99